Calculated reaction path (gas phase, no zero-point energy; ±0.7 kcal/mol)

CNOCO[C@@H](C)[C@H](N)O → CNOCOC(C)C=O.N (loss of ammonia)

Start (Å)
C 3.3 1.4 -0.4
N 2.1 0.7 -0.1
O 2.1 -0.6 -0.7
C 0.9 -1.0 -1.2
O 0.0 -1.3 -0.1
C -1.3 -0.8 -0.3
C -2.3 -1.7 0.4
C -1.4 0.7 0.2
N -1.1 0.7 1.6
O -2.7 1.3 -0.1
H 3.4 1.6 -1.4
H 4.2 0.7 -0.1
H 3.3 2.3 0.2
H 2.0 0.5 0.9
H 0.5 -0.1 -1.8
H 1.1 -1.8 -1.8
H -1.6 -0.7 -1.4
H -3.3 -1.4 0.3
H -2.2 -2.7 -0.0
H -2.0 -1.7 1.5
H -0.7 1.3 -0.4
H -0.8 1.7 1.9
H -0.4 0.1 1.8
H -3.2 1.0 0.7

Saddle point (Å), 40.2 kcal/mol above the start
C 3.2 1.5 -0.1
N 2.0 0.7 0.2
O 2.2 -0.6 -0.5
C 1.0 -0.9 -1.1
O 0.0 -1.3 -0.2
C -1.3 -0.9 -0.5
C -2.3 -1.8 0.2
C -1.5 0.6 -0.1
N -1.3 0.8 1.4
O -2.8 1.1 -0.2
H 3.1 1.8 -1.2
H 4.1 1.0 0.1
H 3.2 2.4 0.5
H 2.1 0.4 1.2
H 0.6 -0.1 -1.7
H 1.3 -1.7 -1.7
H -1.5 -0.9 -1.6
H -3.3 -1.4 0.1
H -2.2 -2.8 -0.2
H -2.0 -1.8 1.3
H -0.8 1.2 -0.7
H -0.6 1.6 1.5
H -1.0 0.0 1.9
H -2.4 1.2 1.2

Product (Å), 7.7 kcal/mol from the start
C 3.3 1.3 -0.0
N 2.0 0.7 0.2
O 2.0 -0.5 -0.6
C 0.8 -0.6 -1.2
O -0.2 -0.9 -0.3
C -1.5 -0.9 -0.8
C -2.5 -1.6 0.1
C -2.0 0.5 -1.1
N -0.8 0.8 2.3
O -2.6 0.8 -2.1
H 3.4 1.7 -1.0
H 4.1 0.6 0.1
H 3.4 2.2 0.7
H 2.0 0.4 1.1
H 0.5 0.4 -1.7
H 0.9 -1.4 -2.0
H -1.5 -1.5 -1.8
H -3.5 -1.7 -0.3
H -2.1 -2.6 0.3
H -2.5 -1.1 1.1
H -1.8 1.2 -0.3
H -0.3 1.7 2.1
H -0.4 0.1 1.7
H -0.6 0.5 3.3

Changing bonds at start, saddle and product (Å; atoms numbered as listed): C8–N9 1.45, 1.54, 3.60; O10–H24 0.96, 1.40, 5.68; N9–H24 2.30, 1.19, 1.01


C=C=C(C#CCC)C(O)(F)F → C=C=C(C#CCC)C(=O)F.F (loss of hydrogen fluoride)

Start (Å)
C 1.0 3.5 -0.9
C 0.9 2.2 -0.9
C 0.7 0.9 -0.9
C 0.3 0.1 0.3
C -0.1 -0.5 1.2
C -0.6 -1.3 2.3
C -1.8 -2.1 2.0
C 1.0 0.1 -2.1
O -0.1 -0.6 -2.5
F 1.5 0.9 -3.1
F 2.1 -0.8 -1.9
H 2.0 3.9 -0.6
H 0.2 4.1 -1.2
H 0.2 -1.9 2.7
H -0.8 -0.6 3.2
H -2.2 -2.7 2.8
H -2.6 -1.5 1.6
H -1.6 -2.8 1.2
H 0.2 -1.2 -3.3

Saddle point (Å), 41.5 kcal/mol above the start
C 1.4 3.4 -0.7
C 1.0 2.2 -0.8
C 0.6 0.9 -0.9
C 0.1 0.2 0.2
C -0.3 -0.5 1.1
C -0.8 -1.3 2.2
C -2.0 -2.1 1.8
C 0.7 0.3 -2.2
O -0.0 -0.7 -2.5
F 1.1 1.0 -3.2
F 2.1 -0.9 -2.1
H 2.4 3.7 -0.5
H 0.7 4.2 -0.9
H 0.0 -2.0 2.6
H -1.0 -0.7 3.1
H -2.3 -2.7 2.6
H -2.8 -1.5 1.5
H -1.7 -2.8 1.0
H 0.9 -1.3 -2.4

Product (Å), -6.9 kcal/mol from the start
C 0.7 3.9 -0.8
C 0.6 2.6 -0.9
C 0.5 1.3 -1.0
C 0.2 0.4 0.1
C 0.0 -0.4 1.0
C -0.3 -1.4 2.0
C -1.4 -2.3 1.7
C 0.7 0.6 -2.3
O 0.7 -0.5 -2.5
F 0.9 1.5 -3.3
F 0.5 -2.8 -1.1
H 1.7 4.3 -0.6
H -0.1 4.5 -0.9
H 0.6 -1.9 2.2
H -0.5 -0.8 3.0
H -1.6 -3.0 2.5
H -2.4 -1.7 1.5
H -1.2 -2.8 0.7
H 0.6 -2.0 -1.5

Changing bonds at start, saddle and product (Å; atoms numbered as listed): C8–F11 1.36, 1.84, 3.67; O9–H19 0.96, 1.15, 1.80; F11–H19 2.35, 1.26, 0.93